Computed reactions and their energies (electronic energies, gas phase; closed-shell steps only)

reaction, reaction energy (kJ/mol)
C[C@@H]1N2[C@@H](C)C12Cl>>C/C=C(Cl)/N=C/C  -133 ± 2
C[C@@H]1N2[C@@H](C)C12Cl>>C/C=N\C(Cl)=C/C  -108 ± 2
C[C@@H]1N2[C@@H](C)C12Cl>>C[C@@H]1N=C1[C@@H](C)Cl  -42 ± 2
C[C@@H]1N2[C@@H](C)C12Cl>>C=C[C@@]1(Cl)N[C@H]1C  -61 ± 2
C=C[C@@H]1[C@H]2C[C@](C)(Cl)[C@@H]12>>C/C=C\C1=CCC1(C)Cl  -47 ± 3
C=C[C@@H]1[C@H]2C[C@](C)(Cl)[C@@H]12>>C/C=C\C1=CC(C)(Cl)C1  -50 ± 3
C=C[C@@H]1[C@H]2C[C@](C)(Cl)[C@@H]12>>C=CC(C=C)/C=C(\C)Cl  -35 ± 3
C=C[C@@H]1[C@H]2C[C@](C)(Cl)[C@@H]12>>C=CC[C@H]1C=C[C@]1(C)Cl  -18 ± 3
N#CC1=CCS1>>C=CC(=S)C#N  -12 ± 2
N#CC1=CCS1>>N#C[C-]1CC=[S+]1  +146 ± 2
N#CC1=CCS1>>N=C=C1C=CS1  +115 ± 2
N#CC1=CCS1>>[C-]#[N+]/C=C1/CS1  +112 ± 2
CN1[C@H](C#CCCO)[C@@H]1N=O>>C=NC(C=C=CCCO)N=O  -48 ± 3
COC1CC(C)=C=N1>>CO[C@@H]1C[C@]1(C)C#N  -232 ± 9
C/C(N)=C(/C)C1=CON1>>C/C(N)=C(/C)C(=N)C=O  -243 ± 3
C/C(N)=C(/C)C1=CON1>>C=C(N)/C(C)=C1\CON1  +4 ± 3